Computed reactant, transition state and product (gas phase, electronic energies; ±0.6 kcal/mol)

CO[C@]1(C=O)C[C@@H]1S → COC(C=O)CC=S

Start (Å)
C 0.977 -0.595 1.698
O 0.884 -0.706 0.286
C 0.084 0.273 -0.280
C 0.760 1.586 -0.475
O 0.198 2.577 -0.874
C -1.408 0.270 -0.074
C -0.847 -0.146 -1.399
S -0.886 -1.849 -1.927
H 0.002 -0.750 2.165
H 1.361 0.383 1.995
H 1.666 -1.367 2.024
H 1.839 1.582 -0.242
H -1.799 -0.520 0.549
H -1.883 1.239 -0.011
H -0.922 0.571 -2.204
H 0.263 -2.203 -1.341

Saddle point (Å), 71.6 kcal/mol above the start
C 0.979 -1.302 1.125
O 1.477 -0.287 0.232
C 0.367 0.723 -0.456
C 0.852 2.061 -0.241
O 0.171 3.050 -0.461
C -1.060 0.394 -0.154
C -1.624 -0.602 -1.118
S -2.250 -2.045 -0.743
H 0.125 -1.822 0.703
H 0.701 -0.814 2.055
H 1.803 -1.988 1.292
H 1.904 2.142 0.076
H -1.245 0.086 0.877
H -1.566 1.356 -0.306
H -1.573 -0.287 -2.159
H 1.233 -0.322 -0.829

Product (Å), -4.6 kcal/mol from the start
C 1.011 -0.965 1.217
O 1.276 -0.501 -0.098
C 0.435 0.552 -0.510
C 0.777 1.826 0.248
O 0.011 2.741 0.413
C -1.059 0.244 -0.446
C -1.393 -0.935 -1.299
S -2.081 -2.300 -0.785
H 0.069 -1.513 1.264
H 0.981 -0.142 1.937
H 1.827 -1.631 1.477
H 1.817 1.862 0.618
H -1.385 0.075 0.578
H -1.582 1.128 -0.820
H -1.127 -0.834 -2.352
H 0.717 0.740 -1.551

Bond lengths, start to saddle to product (Å; atoms in order): C3-C7 1.51, 2.48, 2.49; S8-H16 1.34, 3.89, 4.20; C3-H16 2.70, 1.41, 1.09